Computed reactions, easiest found (gas phase, electronic energies; relative to separate molecules; products apart, ions in contact; closed-shell steps only; machine-learned potential)

product, barrier, reaction energy (kcal/mol)

Start: C=CCC(CCN)SN=C
NCCC1C=CCCNS1	42.3 ± 0.7	-11.5 ± 0.7
C=NSC1CCCNCC1	59.5 ± 0.7	-10.5 ± 0.7
C=C[C@H]1CNS[C@H]1CCN	89.2 ± 0.7	-11.7 ± 0.7
C=NS[C@H]1C[C@@H](C)[C@H](N)C1	93.4 ± 0.7	-20.0 ± 0.7
C=NS[C@H]1CCC[C@H]1CN	103.5 ± 0.8	-16.9 ± 0.7

* * *

Start: C#CCCOS(=O)(=O)O
C#CCC[OH+]S(=O)(=O)[O-]	37.5 ± 0.6	+13.9 ± 0.6
C#CCCO.O=S(=O)=O	38.8 ± 0.6	+27.7 ± 0.6
C#CC=C.O=S(=O)(O)O	45.2 ± 0.7	+15.6 ± 0.6
O=CC1=S(=O)(O)OCC1	86.5 ± 0.6	+11.6 ± 0.7

* * *

Start: C=C(C)N(S)CC
C=C.CC(C)=NS	54.1 ± 0.5	+12.3 ± 0.5
[CH2-]/[N+](S)=C(/C)CC	84.0 ± 0.6	+38.0 ± 0.5
C=C(C)/N=C\C.S	85.4 ± 0.5	+4.9 ± 0.5

* * *

Start: C=C1CC(=O)S1.ONC(F)(F)P1OS1
C=C(S)CC(=O)N(O)C(F)(F)P1OS1	23.6 ± 1.0	-16.5 ± 1.0
C=C(S)CC(=O)ONC(F)(F)P1OS1	34.2 ± 1.0	-15.3 ± 1.0
C=C1CC(O)(ONC(F)(F)P2OS2)S1	37.8 ± 1.0	-1.3 ± 1.0
C=C1CC(O)(N(O)C(F)(F)P2OS2)S1	38.5 ± 1.0	-1.1 ± 1.0
O=C1CC(CONC(F)(F)P2OS2)S1	57.4 ± 1.0	-16.5 ± 1.0
C=C1CC([O-])=[SH]1=[N+](O)C(F)(F)P1OS1	62.4 ± 1.0	+54.7 ± 1.0

* * *

Start: C=COC(F)C(=C=N)C=O
N=C(CC=O)/C(C=O)=C\F	23.8 ± 0.7	-17.2 ± 0.7
C=COC(F)/C(C#N)=C/O	25.5 ± 0.7	-17.4 ± 0.7
C=CO.N#C/C(C=O)=C\F	43.5 ± 0.7	+1.2 ± 0.7

* * *

Start: C=C=C(C)/C(=N\C)N(C)C
C=C/C(C)=C(\N=C)N(C)C	30.1 ± 0.7	-4.8 ± 0.7
C=C1C(C)=C(N(C)C)N1C	42.8 ± 0.7	+2.0 ± 0.7

* * *

Start: C=NC(C)C/C=C/C
C=CC(C)C/N=C\C	33.8 ± 0.6	+1.8 ± 0.6
C=CC(C)C/N=C/C	42.4 ± 0.6	-1.4 ± 0.6
C[C@H]1C=C[C@@H](C)CN1	55.1 ± 0.6	-15.7 ± 0.6
CC1=NCC(C)CC1	66.7 ± 0.6	-25.7 ± 0.6
C/C=C\C=C\C.C=N	68.3 ± 0.6	+18.8 ± 0.6
C[C@H]1CN2[C@H](C)C[C@H]12	79.6 ± 0.6	+18.5 ± 0.6

* * *

Start: C1OCOO1
C=O.O=CO	45.6 ± 0.2	-60.9 ± 0.2

* * *

Start: CC(C)(C[SiH2]S)NS
CC1(C)C[SiH](S)SN1.[H][H]	54.1 ± 0.6	-5.2 ± 0.6
CC(C)(C)NS.[SiH2]=S	57.5 ± 0.6	+26.4 ± 0.6
CC(C)(C)[NH+](S)[SiH2][S-]	58.1 ± 0.6	+0.2 ± 0.6
CC(C)(C)NS[SiH2]S	59.8 ± 0.6	-15.3 ± 0.6
CC(C)=C[SiH2]S.NS	64.0 ± 0.6	+18.6 ± 0.6
C.C/C(C[SiH2]S)=N\S	96.8 ± 0.6	+9.7 ± 0.6
CC(C)=NS.C[SiH2]S	102.5 ± 0.6	+10.4 ± 0.6

* * *

Start: C#CC1=CSC1=O
C#CC(=C=O)C=S	6.6 ± 0.5	+3.0 ± 0.5
C#CC=C=S.[C-]#[O+]	57.4 ± 0.5	+10.6 ± 0.5
C#CC#C.O=C=S	59.5 ± 0.5	+4.8 ± 0.5

* * *

Start: CCCO[C@H](SS)[C@@H](C)CO
CCCOC([SH]=S)C(C)CO	48.6 ± 0.8	+21.7 ± 0.8
C=CC.C[C@@H](CO)[C@H](O)SS	77.2 ± 0.8	+14.8 ± 0.8
C=O.CCCOC(CC)SS	94.7 ± 0.8	+19.1 ± 0.8

* * *

Start: O=C(OF)OSOC1CO1
O=C=O.O=[S+]OC1CO1.[F-]	22.3 ± 0.8	-22.0 ± 2.1
O=CCOSOC(=O)OF	63.9 ± 2.1	-16.1 ± 0.7